Lowest calculated barriers found (gas phase, electronic energies; reactants and products apart; closed-shell steps only; ±0.5 kcal/mol)

reactant: N.O/C=C/C(F)(F)F
product: F.N.O=CC=C(F)F
barrier: 23.8 kcal/mol
reaction energy: +19.8 kcal/mol

reactant: CC/C=C\O.N
product: CCCC(N)O
barrier: 58.9 kcal/mol
reaction energy: -18.3 kcal/mol